Computed reactions, easiest found (electronic energies, gas phase; products apart; from a machine-learned potential, ±0.7 kcal/mol)

product, barrier, reaction energy (kcal/mol)

From O=P(O)(O)OC(CO)CO
OCC1COP(O)(O)(O)O1	26	7
O/C=C\CO.O=P(O)(O)O	53	13
C=C(CO)OP(=O)(O)O.O	77	11
C=O.O=P(O)(O)OCCO	94	20

From CC(CO)OP(=O)(O)O
CC1COP(O)(O)(O)O1	24	7
CC(CO)[OH+]P(=O)([O-])O	44	25
C/C=C\O.O=P(O)(O)O	47	15
C=CCO.O=P(O)(O)O	62	21
CC1OP(O)(O)(O)C1O	71	35
C=C(C)OP(=O)(O)O.O	77	13

From COC(CO)OP(=O)(O)O
COC1COP(O)(O)(O)O1	24	7
COC(CO)OP(=O)([O-])[OH2+]	47	35
COC1OP(O)(O)(O)C1O	58	34

From NC(O)COP(=O)(O)O
NC1COP(O)(O)(O)O1	26	12
OC1COP(O)(O)(O)N1	43	18
N=CCOP(=O)(O)O.O	66	16

From CCC(CO)OP(=O)(O)O
CCC1COP(O)(O)(O)O1	26	10
CC/C=C\O.O=P(O)(O)O	52	18
CC/C=C/O.O=P(O)(O)O	53	18
CCC1COP(=O)(O)O1.O	57	12
OCC1CCP(O)(O)(O)O1	72	32
C=C(CC)OP(=O)(O)O.O	81	16

From O=P(O)(O)OC(CO)c1ccc(C(F)(F)F)cc1
OP1(O)(O)OCC(c2ccc(C(F)(F)F)cc2)O1	26	9

From O=P(O)(O)OCC(O)[SiH3]
OP1(O)(O)OCC([SiH3])O1	24	6
OC1CO[PH](O)(O)O[SiH2]1	33	6
O=P(O)(O[SiH3])OCCO	57	-24
C=C(O)[SiH3].O=P(O)(O)O	64	9
O[C@@H]([SiH3])[C@H]1OP1(O)(O)O	64	47

From COc1ccc(C(CO)OP(=O)(O)O)cc1
COc1ccc(C2COP(O)(O)(O)O2)cc1	26	9
C=O.COc1ccc(COP(=O)(O)O)cc1	103	26